Isomers, calculated energies in kcal/mol (electronic energies, gas phase; best shapes found; machine-learned potential, ±0.6 kcal/mol)

C[C@@H]1C[C@]2(C)CC[C@]2(O)O1 < CC[C@@H]1OO[C@H](C)C=C1C < C[C@@H]1C[C@]2(C)CC[C@@H]2OO1
0.0, 57.4, 62.5

---

O=C=C=C=C=CF < O=CC#CC#CF < FC1=C=C=C=CO1 < FC1=C=C=C2OC12
0.0, 16.3, 43.8, 98.5

---

C[C@@]1(O)C(=O)C[C@@H]1CN < C[C@]1(O)[C@H]2CN[C@]1(O)C2 < C[C@@]1(O)[C@@H](C=O)[C@@H]1CN < C[C@@]1(O)[C@H](C=O)[C@@H]1CN
0.0, 4.3, 6.5, 7.8

---

CCC(Br)(CO)C(=O)C=N < CCC1(Br)CONCC1=O < CCC1(Br)CONC=C1O < CC/C(Br)=C\ONCC=O
0.0, 25.7, 30.9, 47.1